Calculated relative energies of isomers, kcal/mol (gas phase, no zero-point energy; best shapes found; machine-learned potential, ±0.6 kcal/mol)

NC(=O)COCc1ccc(N)cc1 < NC1=C[C@@H]2NC(=O)COC[C@H]2C=C1 < N=C1C=CC(COCC(N)=O)=CC1
0.0, 25.6, 27.6

[C-]#[N+]C(C=O)C(C)C < CC(C)/C=N/C=C=O < CC(C)C1N=CC1=O < CC(C)C1=NC=C1O < CC(C)[C@@H]1N2[C][C@@]12O
0.0, 1.5, 1.6, 41.9, 60.9

CN1C(=S)CCC1(C)N < CSC1=NC(C)(N)CC1 < CC/C(=N\C(C)=N)SC < CSC(=N)CCC(C)=N
0.0, 5.9, 17.8, 19.6

C1=CC2C=NN=C2CSC1 < C#CCn1ccc(CS)n1 < C=C=CC1C=NN=C1CS < C=C=CC1C=C(CS)N=N1
0.0, 11.8, 27.5, 32.1

C/C=C/C=C(\S)C(C)F < C/C=C\C=C(\S)C(C)F < CC/C=C\C(=S)C(C)F < C[C@@H](F)[C@@]12S[C@@H]1C[C@@H]2C < C[C@@H](F)[C@@]1(S)C=C[C@@H]1C
0.0, 1.8, 2.5, 5.2, 11.9

CC1=N[C@@H](C)[C@]1(C)O < C/C=C(C)\C(C)=N\O < CC1=[N+]([O-])[C@@H](C)[C@H]1C < C/C=C(\C)C(C)N=O ≈ CC1=C(C)N(O)C1C
0.0, 20.3, 29.3, 38.0, 38.0

CC(=O)OCOCc1cccs1 < C=C(O)OCOCc1cccs1 < C=C=CC(=S)COCOC(C)=O
0.0, 29.4, 48.2

NCOCc1ccc(Cl)cc1 < N[C@@H]1OCC2=CCC(Cl)=C[C@H]21 < ClC1=CCC2(C=C1)COCN2 < ClC1=C[C@@H]2NCOC[C@H]2C=C1
0.0, 13.0, 22.2, 23.6

OCC1CC(=S)NC=N1 < CC1COC(=S)NC=N1 < S[C@@]12C[C@@H](CO1)N=CN2 < N/C=N\C1COC(=S)C1 < OCC1CC(S)=NC=N1 < [S-][C@@]12C[C@@H](CO1)N=C[NH2+]2 < C=C(S)OC/C=N\C=N < [SH2+][C@@]12C[C@@H](CO1)N=C[N-]2
0.0, 6.9, 7.1, 8.1, 9.7, 36.5, 45.6, 71.3

O=c1[nH]c(F)no1 < Oc1nc(F)no1 < O=C=N/C(F)=N\O < O=C=NC(F)N=O < O=C/N=C(/F)N=O
0.0, 4.7, 14.2, 33.5, 52.5